Calculated reactions, lowest barriers found (electronic energies, gas phase; products apart; closed-shell steps only; ±3 kJ/mol)

CCOC(F)(Cl)/C=N/N

| product | barrier (kJ/mol) | reaction energy (kJ/mol) |
|---|---|---|
| CCOC(F)(Cl)C#N.N | 249 | -37 |
| C=C.N/N=C/C(O)(F)Cl | 274 | +65 |
| CCF.N/N=C/C(=O)Cl | 292 | +7 |

---

C/C=N/[C@@H](C)[C@H](N)C=O

| product | barrier (kJ/mol) | reaction energy (kJ/mol) |
|---|---|---|
| C/C=N/C(C)O/C=C\N | 169 | +50 |
| C[C@H]1N[C@@H](C)[C@@H](C=O)N1 | 229 | -31 |
| C=CN[C@@H](C)[C@H](N)C=O | 290 | +24 |
| C/C=N/CC.NC=C=O | 296 | +129 |
| C/C=N/C(C)/C(N)=C\O | 311 | +17 |
| C[C@H]1N=C[C@H](N)[C@@H](C)O1 | 360 | -27 |